Loss of nitrogen: 5 computed examples (gas phase, no zero-point energy; reactants and products apart)

(barrier, reaction energy; kcal/mol)
CC(N)(N=N)C(=S)Cl>>C/C([NH3+])=C(/[S-])Cl.N#N  3.0 ± 0.6  -37.1 ± 0.6
CS[C]C1=CC1.N=C(/N=N/F)/N=N/Br>>CSC(Br)C1=CC1.N#C/N=N/F.N#N  3.6 ± 1.0  -103.3 ± 1.0
C=C=c1[nH]nnc1=C>>C=C1C(=C)C1=N.N#N  41.3 ± 2.1  -17.4 ± 0.6
NC/N=N\C(N)Cl>>N#N.NCC(N)Cl  43.8 ± 2.1  -59.0 ± 0.5
CPCCC/N=N\CN>>CPCCCCN.N#N  43.9 ± 2.1  -59.2 ± 0.6